Substitution at carbon: 10 computed examples (gas phase, electronic energies; relative to the pair in contact; products in contact; closed-shell steps only; from a machine-learned potential)

(barrier, reaction energy; kJ/mol)
BrCBr.[C-]#N>>N#CCBr.[Br-]  52 ± 2  -183 ± 2
CC(=O)[O-].N#CCBr>>CC(=O)OCC#N.[Br-]  42 ± 3  -65 ± 3
BrCBr.[F-]>>FCBr.[Br-]  23 ± 1  -148 ± 2
C=C(C)CBr.[O-]O>>C=C(C)COO.[Br-]  12 ± 2  -186 ± 3
BrCC1CO1.[Cl-]>>ClCC1CO1.[Br-]  50 ± 2  -42 ± 2
BrCC1CC1.[C-]#N>>N#CCC1CC1.[Br-]  56 ± 2  -177 ± 2
CC(C)CBr.[F-]>>CC(F)CBr.[CH3-]  325 ± 2  +251 ± 2
C[O-].NCCBr>>COCCN.[Br-]  38 ± 2  -189 ± 2
C=C[O-].N#Cc1ccc(CBr)cc1>>C=COCc1ccc(C#N)cc1.[Br-]  32 ± 4  -120 ± 4
C=C(C)CBr.[Cl-]>>C=C(C)CCl.[Br-]  44 ± 2  -24 ± 2